Easiest reactions found, calculated (gas phase, electronic energies; reactants and products apart; closed-shell steps only)

product, barrier, reaction energy (kJ/mol)

# NC1=CSC1(F)Br
N/C(C=S)=C(\F)Br	123 ± 9	-28 ± 2  (ring opening)
N/C(C=S)=C(/F)Br	123 ± 2	-27 ± 2  (ring opening)
NC1=C(F)SC1Br	215 ± 9	-2 ± 2  ([1,3] shift of a group)
NC1=CC1(F)SBr	241 ± 2	+77 ± 2
NC1=C(Br)SC1F	324 ± 2	-9 ± 2  ([1,3] shift of a group)
N=C=CSC(F)Br	328 ± 2	+25 ± 2


# N#CSCS.O=C1C=C1
N#CSCSC1C=C1O	90 ± 3	-51 ± 3  (addition)
SCSC1=NC2C=C2O1	141 ± 3	+79 ± 3  ([4+2] cycloaddition)
N=C(OC1=C=C1)SCS	192 ± 3	+96 ± 3  (addition)


# CC[C@]1(C(=O)NO)CC[C@H]1Cl
CCC1(C(=O)NO)C=CC1.Cl	249 ± 3	+90 ± 3  (loss of hydrogen chloride)
CC[C@@H]1CC[C@H]1Cl.O=C=NO	346 ± 3	+120 ± 3


# CC(P)=C1CC1.O=N/C(Cl)=[NH+]\[O-]
C[C@]1(P)C2(CC2)ON[C@]1(Cl)N=O	59 ± 9	-172 ± 9  ([3+2] cycloaddition)
C[C@]1(P)C2(CC2)ON[C@@]1(Cl)N=O	67 ± 9	-183 ± 9  ([3+2] cycloaddition)
C/C(P)=C1\CC1ON/C(Cl)=N\O	174 ± 9	-128 ± 9  (addition)